Loss of hydrogen: 6 computed examples (gas phase, electronic energies; products apart; closed-shell steps only; from a machine-learned potential, ±0.5 kcal/mol)

reaction energy, barrier in kcal/mol
CC(=O)C(F)C[SiH3] | O=C1C[SiH2]CC1F.[H][H] | 15.4 | 79.8
C[BH2-][O+]1CC1C(F)F | CBC1(C(F)F)CO1.[H][H] | 12.7 | 59.0
NC/C=C/CBr | N/C=C\C=C/Br.[H][H] | 27.5 | 92.0
S/C=C\CBr | S=C/C=C\Br.[H][H] | 33.9 | 62.8
C/N=C(\S)C(C)C | C=NC(=S)C(C)C.[H][H] | 34.0 | 53.6
CC[Si@H](NC)[C@@H](C)NS | CC[SiH](NC)/C(C)=[NH+]/[S-].[H][H] | 22.0 | 47.8